Calculated reaction energies (gas phase, electronic energies; reactants and products apart)

N#CC[CH:2]1N=[CH:1]1 → N#CC[CH2:2][N+]#[C-:1] (rearrangement): broken C1–C2, C1–H3; formed C2–H3; ΔE = -20.1 ± 0.4 kcal/mol

N#CC[CH:3]1[CH:1]=[N:2]1 → N#CC[CH2:3][C:1]#[N:2] (rearrangement): broken C1–H4, N2–C3; formed C3–H4; ΔE = -42.8 ± 0.4 kcal/mol

C([CH2:3][CH:2]1N=[CH:1]1)#[N:4] → C(=[CH2:3])=[N:4][CH:1]1N=[CH:2]1 ([3,3] sigmatropic shift): broken C2–C3; formed C1–N4; ΔE = +28.2 ± 0.4 kcal/mol

N#C[CH2:4][CH:3]1[CH:1]=[N:2]1 → N#C[CH:4]=[CH2:3].[CH:1]#[N:2] (loss of hydrogen cyanide): broken C1–C3, N2–C3, C4–H5; formed C3–H5; ΔE = -14.1 ± 0.4 kcal/mol

CC1(C)C[N:4]=N[CH:3]1[O:2][CH3:1] → CC1(C)C[NH:4]N=[CH:3]1.[CH2:1]=[O:2] (loss of formaldehyde): broken C1–H5, O2–C3; formed N4–H5; ΔE = +10.6 ± 0.6 kcal/mol

CO[CH:1]1[N:2]=N[CH2:3][C:4]1(C)C → CO[CH:1]=[C:4](C)C.[N+](#[N:2])[CH2-:3] (retro-[3+2] cycloaddition): broken C1–N2, C3–C4; ΔE = +36.6 ± 0.6 kcal/mol

CC1(C)[CH:2]([O:1]C)N=N[CH2:3]1 → CC1(C)[CH:2]=NN=[CH:3]1.C[OH:1] (loss of methanol): broken O1–C2, C3–H4; formed O1–H4; ΔE = +12.5 ± 0.6 kcal/mol

COC1N=[N:1][CH2:2]C1(C)C → COC1N=[NH+:1][CH-:2]C1(C)C ([1,2] hydrogen shift): broken C2–H3; formed N1–H3; ΔE = +18.7 ± 0.6 kcal/mol

CO[CH:1]1C(C)(C)CN=[N:2]1 → CO[C:1]1=[NH+:2][N-]CC1(C)C ([1,2] hydrogen shift): broken C1–H3; formed N2–H3; ΔE = +27.3 ± 0.6 kcal/mol

C[O:1][CH:2]1N=NC[C:3]1(C)[CH3:4] → C[O:1][C@@:3]1(C)CN=N[C@@H:2]1[CH3:4] (rearrangement): broken O1–C2, C3–C4; formed O1–C3, C2–C4; ΔE = +0.9 ± 0.6 kcal/mol

CC[O:1][C@@H:2]([C@H](C)OC)[NH2:3] → CC[OH:1].COC(C)[CH:2]=[NH:3] (loss of ethanol): broken O1–C2, N3–H4; formed O1–H4; ΔE = +17.4 ± 0.6 kcal/mol

CO[C@@H](C)[C@H:3]([O:2][CH2:1]C)[NH2:4] → COC(C)[CH:3]=[O:2].C[CH2:1][NH2:4] (fragmentation): broken C1–O2, C3–N4; formed C1–N4; ΔE = +13.3 ± 0.6 kcal/mol

CO[C@H](C)[C@@H:3]([O:2][CH2:1]C)[NH2:4] → COC(C)[CH:3]=[NH:4].C[CH:1]=[O:2].[H:5][H:6] (fragmentation): broken C1–H5, O2–C3, N4–H6; formed H5–H6; ΔE = +41.1 ± 0.6 kcal/mol

CCO[C@H:1]([NH2:2])[C@H:3](C)[O:4]C → CCO[CH:1]=[NH:2].C[CH-:3][OH+:4]C (fragmentation): broken C1–C3, N2–H5; formed O4–H5; ΔE = +98.7 ± 0.6 kcal/mol

C[C@@H]([C@H:3]([O:2][CH2:1]C)[NH2:4])[O:5][CH3:6] → CC([CH:3]=[NH:4])[OH:5].C[CH:1]=[O:2].[CH4:6] (fragmentation): broken C1–H7, O2–C3, N4–H8, O5–C6; formed O5–H8, C6–H7; ΔE = +12.2 ± 0.6 kcal/mol

C=N[C:1]#C[CH:2](OC)[N:3]=[CH2:4] → C=N[CH:1]=C=[CH:2]OC.[N:3]#[CH:4] (loss of hydrogen cyanide): broken C2–N3, C4–H5; formed C1–H5; ΔE = -2.3 ± 0.6 kcal/mol

C=N[C:1]#C[CH:2](N=C)[O:3][CH3:4] → C=N[CH:1]=C=[CH:2]N=C.[O:3]=[CH2:4] (loss of formaldehyde): broken C2–O3, C4–H5; formed C1–H5; ΔE = +7.3 ± 0.7 kcal/mol

COC([C:2]#CN=[CH2:1])[N:3]=[CH2:4] → COC1[C:2]2=C=N[CH2:1][CH2:4][N:3]12 (rearrangement): formed C1–C4, C2–N3; ΔE = +28.6 ± 0.7 kcal/mol

C=[N:3][CH:2](C#CN=[CH2:1])OC → C=[N:3][CH2:1]N=C=C=[CH:2]OC ([1,5] shift of a group): broken C2–N3; formed C1–N3; ΔE = -6.6 ± 0.6 kcal/mol

C=N[CH:2](C#CN=[CH2:1])OC → C=N[C:2](=C=C=N[CH3:1])OC ([1,5] hydrogen shift): broken C2–H3; formed C1–H3; ΔE = -9.9 ± 0.6 kcal/mol

CCC1=C(Cl)C[CH:3]([OH:4])[N:2]1C=[CH2:1] → CCC(=C(\Cl)C[CH:3]=[O:4])/[N:2]=C/[CH3:1] (rearrangement): broken N2–C3, O4–H5; formed C1–H5; ΔE = +4.8 ± 0.8 kcal/mol

C=C[N:1]1C(CC)=C(Cl)C[CH:2]1[OH:3] → C=C[NH:1]/C(CC)=C(/Cl)C[CH:2]=[O:3] (rearrangement): broken N1–C2, O3–H4; formed N1–H4; ΔE = +8.6 ± 0.8 kcal/mol

C=C[N:1]1C(CC)=[C:2](Cl)C[CH:3]1[OH:4] → C=C/[N:1]=C(\CC)[CH:2](Cl)C[CH:3]=[O:4] (rearrangement): broken N1–C3, O4–H5; formed C2–H5; ΔE = +6.1 ± 0.8 kcal/mol

C=CN1C(CC)=C(Cl)[CH2:1][CH:2]1[OH:3] → C=CN(/C(CC)=C(/Cl)[CH3:1])[CH:2]=[O:3] (rearrangement): broken C1–C2, O3–H4; formed C1–H4; ΔE = -3.6 ± 0.8 kcal/mol

C1=C/[C:3](=[CH:2]\[SH:1])OC1 → C1=C[C:3]2(OC1)[S:1][CH2:2]2 (rearrangement): broken S1–H4; formed S1–C3, C2–H4; ΔE = +3.7 ± 0.5 kcal/mol

CC[C:1](CC=[C:3]=C[OH:4])=[O:2] → CC[C:1]1([OH:2])CC=[C:3]1C=[O:4] (rearrangement): broken O4–H5; formed C1–C3, O2–H5; ΔE = -5.6 ± 0.4 kcal/mol

CCC(=O)CC=[C:1]=C[OH:2] → CCC(=O)C/C=[CH:1]\C=[O:2] ([1,3] hydrogen shift): broken O2–H3; formed C1–H3; ΔE = -23.3 ± 0.4 kcal/mol

CCC(=[O:1])[CH2:2]C=C=CO → CC/C([OH:1])=[CH:2]/C=C=CO ([1,3] hydrogen shift): broken C2–H3; formed O1–H3; ΔE = +6.4 ± 0.4 kcal/mol

CCC(=O)[CH2:1][CH:2]=C=C[OH:3] → C(C=[O:3])#[CH:2].CCC(=O)[CH3:1] (fragmentation): broken C1–C2, O3–H4; formed C1–H4; ΔE = +17.4 ± 0.4 kcal/mol

C=C/[CH:1]=C(\C)[N:2](CCl)[F:3] → C=C[CH:1](/C(C)=[N:2]/CCl)[F:3] ([1,3] shift of a group): broken N2–F3; formed C1–F3; ΔE = -44.9 ± 0.6 kcal/mol

C=C/[CH:1]=C(\C)[N:2](CCl)[F:3] → C=C[CH:1](/C(C)=[N:2]\CCl)[F:3] ([1,3] shift of a group): broken N2–F3; formed C1–F3; ΔE = -42.9 ± 0.6 kcal/mol

C=C/C=C(\C)[N:1]([F:2])[CH2:3]Cl → C=C/C=C(C)/[N:1]=[CH:3]\Cl.[FH:2] (loss of hydrogen fluoride): broken N1–F2, C3–H4; formed F2–H4; ΔE = -40.3 ± 0.6 kcal/mol

C=C/C=C(\C)[N:1]([F:2])[CH2:3]Cl → C=C/C=C(C)/[N:1]=[CH:3]/Cl.[FH:2] (loss of hydrogen fluoride): broken N1–F2, C3–H4; formed F2–H4; ΔE = -39.6 ± 0.6 kcal/mol

N#C/[CH:3]=[CH:4]/ON.S=C[CH:1]1C=[CH:2]C1 → N#C[CH2:3][C@@H:4](ON)[C@H:2]1C=[C:1](C=S)C1 (addition): broken C1–H5; formed C2–C4, H5–C3; ΔE = -29.7 ± 0.8 kcal/mol

NO/[CH:4]=C/C#[N:3].S=CC1C[CH:2]=[CH:1]1 → NO[C@H:4]1C=C=[N:3][C@@H:2]2C[C@@H](C=S)[C@@H:1]21 ([4+2] cycloaddition): formed C1–C4, C2–N3; ΔE = +11.2 ± 0.9 kcal/mol

NO/[CH:4]=C/C#[N:3].S=CC1C[CH:2]=[CH:1]1 → NO[C@H:4]1C=C=[N:3][C@@H:1]2[C@H](C=S)C[C@@H:2]21 ([4+2] cycloaddition): formed C1–N3, C2–C4; ΔE = +12.8 ± 0.9 kcal/mol

NO/[CH:4]=C/C#[N:3].S=CC1C[CH:2]=[CH:1]1 → NO[C@@H:4]1C=C=[N:3][C@@H:1]2[C@H](C=S)C[C@@H:2]21 ([4+2] cycloaddition): formed C1–N3, C2–C4; ΔE = +11.4 ± 0.9 kcal/mol

CC1(C)C[C@H:1]2N[C@@H:2]2CS1 → CC1(C)C[CH:1]=[NH+][CH-:2]CS1 (ring opening): broken C1–C2; ΔE = -5.7 ± 0.7 kcal/mol

CC/C([SH:1])=[CH:2]/[SiH2]OC(C)(C)C → CCC(=[S:1])[CH2:2][SiH2]OC(C)(C)C ([1,3] hydrogen shift): broken S1–H3; formed C2–H3; ΔE = -4.2 ± 0.8 kcal/mol

CC/C(S)=C/[SiH2][O:1][C:2](C)(C)[CH3:3] → CC/C(S)=C/[SiH2][OH:1].C[C:2](C)=[CH2:3] (fragmentation): broken O1–C2, C3–H4; formed O1–H4; ΔE = +16.9 ± 0.8 kcal/mol

CC(C)(C)O[SiH2]/C=[C:2](/[CH2:1]C)[SH:3] → CC(C)(C)O[SiH2]C=[C:2]=[CH:1]C.[SH2:3] (loss of hydrogen sulfide): broken C1–H4, C2–S3; formed S3–H4; ΔE = +31.8 ± 0.8 kcal/mol

CC(C)(C)O[SiH2]/C=[C:2](/[CH2:1]C)[SH:3] → CC(C)(C)O[SiH2]C=[C:2]=[S:3].C[CH3:1] (loss of ethane): broken C1–C2, S3–H4; formed C1–H4; ΔE = +19.0 ± 0.8 kcal/mol

C=CO/[CH:3]=N/[CH3:4].O=C1C2N1[C:2]2=[O:1] → C=CO[C@H:3](N=[CH2:4])[O:1][C@@H:2]1[C@@H]2C(=O)N21 (addition): broken C4–H5; formed O1–C3, C2–H5; ΔE = +1.1 ± 0.8 kcal/mol

C=CO/[CH:3]=N/[CH3:4].O=C1C2N1[C:2]2=[O:1] → C=CO[C@@H:3](N=[CH2:4])[C@@:2]1([OH:1])[C@@H]2C(=O)N21 (addition): broken C4–H5; formed O1–H5, C2–C3; ΔE = -7.7 ± 0.8 kcal/mol